Calculated reactions, lowest barriers found (gas phase, no zero-point energy; products apart; from a machine-learned potential, ±0.7 kcal/mol)

Start: C/N=N/OC(C)(F)CNC
  C/N=N/N(C)CC(C)(O)F   Ea = 41 kcal/mol, reaction energy -20 kcal/mol
  C=C(CNC)O/N=N/C.F   Ea = 58 kcal/mol, reaction energy 23 kcal/mol
  C/N=N/O/C(C)=C/NC.F   Ea = 58 kcal/mol, reaction energy 20 kcal/mol
  C=C(F)CNC.CNN=O   Ea = 63 kcal/mol, reaction energy 25 kcal/mol